Lowest calculated barriers found (electronic energies, gas phase; reactants and products apart; closed-shell steps only; machine-learned potential)

Start: C=CC(=N)NC(=O)C(=O)Br
  C=CC#N.N=C(O)C(=O)Br   reaction energy 91 ± 3 kJ/mol; Ea = 161 ± 3 kJ/mol
  C=CC(=N)/N=C(/O)C(=O)Br   reaction energy 65 ± 3 kJ/mol; Ea = 224 ± 3 kJ/mol
  C=CC(=N)OC(=N)C(=O)Br   reaction energy 74 ± 3 kJ/mol; Ea = 230 ± 3 kJ/mol
  C=CC(=N)N=C=O.O=CBr   reaction energy 74 ± 3 kJ/mol; Ea = 324 ± 3 kJ/mol
  CC1OC(C(=O)Br)=NC1=N   reaction energy 8 ± 3 kJ/mol; Ea = 344 ± 3 kJ/mol
  N=C1CCOC(C(=O)Br)=N1   reaction energy 20 ± 3 kJ/mol; Ea = 365 ± 3 kJ/mol
  C=C.N=C=NC(=O)C(=O)Br   reaction energy 151 ± 3 kJ/mol; Ea = 380 ± 3 kJ/mol
Start: CN1OCC1(O)CF
  C/N=C(\O)CF.C=O   reaction energy -128 ± 2 kJ/mol; Ea = 158 ± 9 kJ/mol
  CNOCC(=O)CF   reaction energy -32 ± 2 kJ/mol; Ea = 162 ± 2 kJ/mol
  C/N=C(/O)CF.C=O   reaction energy -120 ± 2 kJ/mol; Ea = 165 ± 9 kJ/mol
Start: CC1NNC(C)(C)S1
  CC(C)=NNC(C)S   reaction energy 28 ± 2 kJ/mol; Ea = 172 ± 3 kJ/mol
  C/C=N/NC(C)(C)S   reaction energy 36 ± 2 kJ/mol; Ea = 186 ± 2 kJ/mol
  C/C=N\NC(C)(C)S   reaction energy 37 ± 2 kJ/mol; Ea = 199 ± 3 kJ/mol
  C[C-]1N[NH2+]C(C)(C)S1   reaction energy 297 ± 2 kJ/mol; Ea = 315 ± 2 kJ/mol
  CC1(C)NNCCS1   reaction energy 21 ± 2 kJ/mol; Ea = 422 ± 2 kJ/mol
Start: CC1=CNCO1.N[C@@H]1[SiH2][C@H]1Cl
  C[C@@]1(N[C@@H]2[SiH2][C@H]2Cl)CNCO1   reaction energy -95 ± 3 kJ/mol; Ea = 226 ± 3 kJ/mol
Start: CCOC1(C)C=C1CC
  CC=O.CCC1=C(C)C1   reaction energy 30 ± 2 kJ/mol; Ea = 173 ± 2 kJ/mol
  CC=O.CCC1C=C1C   reaction energy 41 ± 2 kJ/mol; Ea = 185 ± 2 kJ/mol
  C/C=C1C=C\1C.CCO   reaction energy 98 ± 2 kJ/mol; Ea = 245 ± 2 kJ/mol
  CCC(=CC(C)=O)CC   reaction energy -215 ± 2 kJ/mol; Ea = 301 ± 9 kJ/mol
Start: C#C[C@@H](N)[C@@H](C)OC
  C#C/C(N)=C\C.CO   reaction energy 47 ± 2 kJ/mol; Ea = 274 ± 2 kJ/mol
  C#CC([NH3+])[C-](C)OC   reaction energy 297 ± 2 kJ/mol; Ea = 307 ± 2 kJ/mol
  C#C.COC(C)C=N   reaction energy 92 ± 2 kJ/mol; Ea = 312 ± 2 kJ/mol
  COC1CCC=C1N   reaction energy -151 ± 2 kJ/mol; Ea = 326 ± 9 kJ/mol
  C=C1N[C@H]1[C@@H](C)OC   reaction energy 20 ± 2 kJ/mol; Ea = 385 ± 2 kJ/mol